Calculated reaction energies (electronic energies, gas phase; reactants and products apart; closed-shell steps only)

reactant: C/C=C\N=O.O=C=CC(P)Cl
product: C/C=C\N1O[C@H]([C@@H](P)Cl)C1=O
reaction energy: -30.1 ± 0.8 kcal/mol

reactant: C/C=C\N=O.O=C=CC(P)Cl
product: C[C@H](CN=O)OC#C[C@H](P)Cl
reaction energy: 17.7 ± 0.8 kcal/mol

reactant: C/C=C\N=O.O=C=CC(P)Cl
product: C[C@H](/C=N/O)C(=C=O)[C@H](P)Cl
reaction energy: -36.9 ± 0.8 kcal/mol

reactant: C[C@H]1CCSN1[C@@](F)([SiH3])Cl
product: C[C@H]1CCSN1[C@H](F)[SiH2]Cl
reaction energy: -35.1 ± 0.7 kcal/mol

reactant: C[C@H]1CCSN1[C@@](F)([SiH3])Cl
product: CC1CCS[NH+]1C(F)([SiH2-])Cl
reaction energy: 51.8 ± 0.8 kcal/mol

reactant: C[C@H]1CCSN1[C@@](F)([SiH3])Cl
product: C=CCCSNC(F)([SiH3])Cl
reaction energy: 13.5 ± 0.7 kcal/mol

reactant: C[C@H]1CCSN1[C@@](F)([SiH3])Cl
product: C=C[C@H](C)N(S)[C@@](F)([SiH3])Cl
reaction energy: 22.7 ± 0.7 kcal/mol

reactant: CC#CC=C1CC1
product: C=C1C=C=C(C)C1
reaction energy: 13.1 ± 2.0 kcal/mol

reactant: CC#CC=C1CC1
product: CC=C=CC1=CC1
reaction energy: 15.0 ± 0.3 kcal/mol

reactant: CC#CC=C1CC1
product: CC#CC#CCC
reaction energy: -9.8 ± 0.3 kcal/mol

reactant: CC1NC(=O)C2=C1C2
product: CC1=[NH+]C([O-])=C2CC12
reaction energy: -7.8 ± 0.6 kcal/mol

reactant: CC1NC(=O)C2=C1C2
product: CC1N=C(O)C2=C1C2
reaction energy: 12.3 ± 0.6 kcal/mol

reactant: CC1NC(=O)C2=C1C2
product: C/C=C1\CC12NC2=O
reaction energy: 12.8 ± 0.6 kcal/mol

reactant: CC1NC(=O)C2=C1C2
product: CC(N=C=O)C1=CC1
reaction energy: -14.1 ± 0.6 kcal/mol

reactant: CC1NC(=O)C2=C1C2
product: CC1NC(O)=C2C=C21
reaction energy: 44.1 ± 0.6 kcal/mol

reactant: CC1NC(=O)C2=C1C2
product: CC1=C2CC2=C(O)N1
reaction energy: 11.3 ± 0.6 kcal/mol

reactant: CC1NC(=O)C2=C1C2
product: C.O=C1N=CC2=C1C2
reaction energy: 36.9 ± 0.6 kcal/mol

reactant: N[C@H]([C@H](S)Cl)[C@](O)(C=O)CO
product: N[C@@H]1[C@@H](Cl)S[C@@H](O)[C@]1(O)CO
reaction energy: -9.4 ± 0.8 kcal/mol

reactant: N[C@H]([C@H](S)Cl)[C@](O)(C=O)CO
product: N[C@@H]([C@@H](O)C(=O)CO)[C@H](S)Cl
reaction energy: -4.7 ± 0.8 kcal/mol

reactant: N[C@H]([C@H](S)Cl)[C@](O)(C=O)CO
product: N/C=C(/S)Cl.O/C=C(\O)CO
reaction energy: 24.0 ± 0.8 kcal/mol

reactant: N[C@H]([C@H](S)Cl)[C@](O)(C=O)CO
product: OC[C@@]1(O)[C@H](O)N[C@@H]1[C@H](S)Cl
reaction energy: 12.6 ± 0.8 kcal/mol

reactant: N[C@H]([C@H](S)Cl)[C@](O)(C=O)CO
product: NCC(O)(C=O)CO.S=CCl
reaction energy: 21.4 ± 0.8 kcal/mol

reactant: CN1CCOC(N)C1
product: CN(CC=N)CCO
reaction energy: 15.7 ± 0.6 kcal/mol

reactant: CN1CCOC(N)C1
product: CN1C=COCC1.N
reaction energy: 18.2 ± 0.6 kcal/mol

reactant: CN1CCOC(N)C1
product: CN(C)CCOC=N
reaction energy: 12.8 ± 0.6 kcal/mol

reactant: CN1CCOC(N)C1
product: C=CN(C)CC(N)O
reaction energy: 10.3 ± 0.6 kcal/mol

reactant: CC#CC1=CSN1.N=C1CC(F)N1
product: CC1=C=C2NS[C@H]2N[C@@]12C[C@@H](F)N2
reaction energy: 8.3 ± 0.9 kcal/mol

reactant: C=C=NC(=N)C(SC)C(C)C
product: C=C=N.CSC(C#N)C(C)C
reaction energy: 7.6 ± 0.8 kcal/mol

reactant: CC(C)C(C)(Br)C(C)(C)F
product: Br.C=C(C(C)C)C(C)(C)F
reaction energy: 19.9 ± 0.8 kcal/mol

reactant: CC(C)C(C)(Br)C(C)(C)F
product: Br.CC(C)=C(C)C(C)(C)F
reaction energy: 20.7 ± 0.8 kcal/mol

reactant: C=C1CC(N)(F)C1=O
product: C=C1C=C(N)C1=O.F
reaction energy: 9.5 ± 0.6 kcal/mol

reactant: C=C1CC(N)(F)C1=O
product: C=C1CC(=N)C1=O.F
reaction energy: 17.0 ± 0.6 kcal/mol

reactant: C=C1CC(N)(F)C1=O
product: C=C=C.N[C]F.[C-]#[O+]
reaction energy: 60.9 ± 0.6 kcal/mol

reactant: COC#CC/C(S)=C/Cl
product: CO[C]C1C/C(=C/Cl)S1
reaction energy: 22.8 ± 0.6 kcal/mol

reactant: COC#CC/C(S)=C/Cl
product: C=C=COC.S=C=CCl
reaction energy: 24.9 ± 0.6 kcal/mol

reactant: COC#CC/C(S)=C/Cl
product: COC1=CCC(S)=C1Cl
reaction energy: -46.2 ± 0.6 kcal/mol

reactant: COC#CC/C(S)=C/Cl
product: C=C=COC.SC#CCl
reaction energy: 40.7 ± 0.7 kcal/mol

reactant: CO/N=C(\N)O.N/C=C(/O)F
product: CONC(N)=O.N/C=C(/O)F
reaction energy: -9.2 ± 0.8 kcal/mol

reactant: CO/N=C(\N)O.N/C=C(/O)F
product: CON(C(N)=O)[C@H](N)[C@H](O)F
reaction energy: -37.4 ± 0.8 kcal/mol

reactant: CO/N=C(\N)O.N/C=C(/O)F
product: CONC(N)(O)N/C=C(/O)F
reaction energy: -1.6 ± 0.8 kcal/mol